Isomers by computed energy, kcal/mol (gas phase, electronic energies; best shapes found; from a machine-learned potential, ±0.6 kcal/mol)

| isomer | energy |
|---|---|
| C#CC1=CC2=CC=CC2C=C1 | 0 |
| C#CCc1cccc(C#C)c1 | 4 |
| C#C/C=C1/C=CC=C(C#C)C1 | 27 |
| C#CC1=C[C@@]23C=C[C@H]1C=C2C3 | 56 |
| C#CC1=C[C@H]2[C@@H]3[C@H]2[C@]24C[C@]32[C@@H]14 | 66 |

---

| isomer | energy |
|---|---|
| CC(OCCl)C(=O)S | 0 |
| C[C@@H]1OCO[C@]1(S)Cl | 8 |
| CC(OCO)C(=S)Cl | 13 |
| C/C(OCO)=C(\S)Cl | 19 |
| C=CC(S)(Cl)OCO | 22 |

---

| isomer | energy |
|---|---|
| CC1=N[C@@](C)(C=O)[C@@H](N)OC1 | 0 |
| CC1=N[C@@](C)(C=O)[C@H](N)OC1 | 1 |
| COCC1=NC(C)=COC1N | 17 |
| CO/C=C1\N=C(C)COC1N | 19 |
| CO/C=C(C=N)\N=C(\C)CO | 30 |

---

| isomer | energy |
|---|---|
| CC(=O)CCC1=NCC(=O)CO1 | 0 |
| CC(=O)CCC(=O)N=C=CCO | 23 |
| CC(=O)CCC(=O)/N=C\C1CO1 | 24 |
| C=C1CC[C@@](O)(/N=C\[C@@H]2CO2)O1 | 41 |
| CC(=O)CC/C(O)=N/C=C1\CO1 | 41 |

---

| isomer | energy |
|---|---|
| OCCc1ccc(C(F)F)cc1 | 0 |
| FC(F)C1=CC=C2CCOC2C1 | 23 |
| O[C@@H]1C[C@]12C=C[C@@H](C(F)F)C=C2 | 38 |

---

| isomer | energy |
|---|---|
| CC(C)/C([SiH2]N)=C(/N)F | 0 |
| CCC/C(N[SiH3])=C(/N)F | 18 |
| CC(C)/C(N[SiH3])=C(/N)F | 19 |
| CC(C)/C(=[NH+]/[SiH2-])C(N)F | 47 |